Calculated reaction energies (electronic energies, gas phase; products apart; machine-learned potential)

From C=C1CC(=O)C(C)=C=N1
* C=C=C.CC(=C=O)C#N, ΔE = 34 ± 3 kJ/mol  (retro-[4+2] cycloaddition)
* C=C1C=C([O-])C(C)=C=[NH+]1, ΔE = 63 ± 9 kJ/mol  (hydrogen shift)